Lowest calculated barriers found (electronic energies, gas phase; reactants and products apart; closed-shell steps only; from a machine-learned potential)

# CC1(C)CNNC(N=O)O1
* CC1(C)CNN=CO1.N=O, activation energy 43.5 ± 2.2 kcal/mol, reaction energy 8.6 ± 0.7 kcal/mol
* CC(C)(O)CN/N=C/N=O, activation energy 65.8 ± 0.7 kcal/mol, reaction energy -1.4 ± 0.7 kcal/mol
* CC(C)=CNNC(O)N=O, activation energy 80.5 ± 0.7 kcal/mol, reaction energy 8.3 ± 0.7 kcal/mol

# O=[N+]([O-])O.OCCC1=CCC1
* OCC[C@@]12CC[C@@H]1ON(O)O2, activation energy 29.5 ± 0.8 kcal/mol, reaction energy -16.6 ± 0.8 kcal/mol
* OCCC1=CCCON(O)O1, activation energy 80.8 ± 2.2 kcal/mol, reaction energy -13.9 ± 0.8 kcal/mol

# C/C=C/OPO.NC(F)S
* C[C@@H](COPO)S[C@H](N)F, activation energy 58.7 ± 0.7 kcal/mol, reaction energy -22.0 ± 0.7 kcal/mol

# C=CO.[SiH3]C1=CCC1
* O=CC[C@@H]1CC[C@H]1[SiH3], activation energy 25.1 ± 0.6 kcal/mol, reaction energy -33.5 ± 0.6 kcal/mol
* O=CCC1([SiH3])CCC1, activation energy 27.0 ± 0.6 kcal/mol, reaction energy -32.3 ± 0.6 kcal/mol
* C[C@@H](O)[C@@H]1CC=C1[SiH3], activation energy 36.1 ± 0.6 kcal/mol, reaction energy -25.2 ± 0.6 kcal/mol
* OCCC1([SiH3])C=CC1, activation energy 41.2 ± 0.6 kcal/mol, reaction energy -17.2 ± 0.6 kcal/mol
* C[C@@H](O)[C@H]1CCC1=[SiH2], activation energy 42.4 ± 0.6 kcal/mol, reaction energy -7.2 ± 0.6 kcal/mol
* C[C@@H](O)[C@@H]1CCC1=[SiH2], activation energy 44.1 ± 0.6 kcal/mol, reaction energy -6.0 ± 0.6 kcal/mol
* C=CO[C@@H]1CC[C@H]1[SiH3], activation energy 47.3 ± 0.6 kcal/mol, reaction energy -19.2 ± 0.6 kcal/mol
* C=COC1([SiH3])CCC1, activation energy 47.8 ± 0.6 kcal/mol, reaction energy -14.6 ± 0.6 kcal/mol

# C#Cc1cccnc1OS(C)(=O)=O
* C#Cc1cccnc1OS(=C)(=O)O, activation energy 69.7 ± 0.9 kcal/mol, reaction energy 44.0 ± 0.9 kcal/mol

# COC(=O)C1=CCC1.Cl
* CO/C(O)=C1\CCC1Cl, activation energy 15.9 ± 0.6 kcal/mol, reaction energy 4.8 ± 0.6 kcal/mol
* COC(O)(Cl)C1=CCC1, activation energy 20.1 ± 0.6 kcal/mol, reaction energy 7.7 ± 0.6 kcal/mol
* COC(=O)[C@@H]1CC[C@H]1Cl, activation energy 38.8 ± 0.6 kcal/mol, reaction energy -22.8 ± 0.6 kcal/mol
* COC(=O)C1(Cl)CCC1, activation energy 41.1 ± 0.6 kcal/mol, reaction energy -19.5 ± 0.6 kcal/mol

# BO.C[Si](C)(C)C1=CCC1
* C[Si](C)(C)C1(BO)CCC1, activation energy 13.3 ± 0.7 kcal/mol, reaction energy -36.0 ± 0.7 kcal/mol
* BO[C@@H]1CC[C@H]1[Si](C)(C)C, activation energy 47.9 ± 0.7 kcal/mol, reaction energy -16.8 ± 0.7 kcal/mol
* BOC1([Si](C)(C)C)CCC1, activation energy 48.4 ± 0.7 kcal/mol, reaction energy -15.7 ± 0.7 kcal/mol

# CP(C)C.O=[N+]([O-])C1=CCC1
* CP1(C)(C)ON(C2=CCC2)O1, activation energy 18.3 ± 0.8 kcal/mol, reaction energy -16.9 ± 0.8 kcal/mol
* CP(C)(C)=O.O=NC1=CCC1, activation energy 29.1 ± 0.8 kcal/mol, reaction energy -40.0 ± 0.8 kcal/mol